Computed reactant, transition state and product (gas phase, no zero-point energy; ±0.6 kcal/mol)

N#CCCS.O=[N+]=O → O=[N+]([O-])N=C=CC[SH2+] (addition)

Start (Å)
C 1.054 1.591 0.224
S 1.027 1.403 -1.573
C -0.194 1.044 0.922
C -0.412 -0.363 0.602
N -0.558 -1.477 0.340
H 1.179 2.636 0.491
H 1.940 1.056 0.560
H 0.092 2.327 -1.815
H -0.102 1.136 2.006
H -1.082 1.595 0.614
O -1.865 -3.830 -0.122
N -0.856 -3.727 -0.592
O 0.144 -3.690 -1.091

Saddle point (Å), 53 kcal/mol above the start
C 1.164 1.269 -0.083
S 0.533 1.518 -1.806
C -0.103 0.731 0.560
C -0.168 -0.548 1.011
N -0.211 -1.672 1.415
H 1.540 2.194 0.340
H 1.960 0.533 -0.152
H -0.099 2.680 -1.571
H -0.800 1.436 0.998
H -0.529 0.721 -0.871
O -2.004 -3.020 0.640
N -0.868 -2.845 0.401
O -0.050 -3.296 -0.314

Product (Å), +25 kcal/mol from the start
C 1.334 1.052 0.045
S 0.804 0.830 -1.715
C 0.207 0.845 1.005
C -0.182 -0.385 1.247
N -0.443 -1.575 1.387
H 1.757 2.052 0.089
H 2.135 0.323 0.153
H -0.256 1.659 -1.712
H -0.305 1.686 1.447
H 0.044 -0.283 -1.505
O -2.235 -2.784 0.660
N -1.380 -2.049 0.299
O -1.114 -1.670 -0.834

Changing bonds at start, saddle and product (Å; atoms numbered as listed): C3–H10 1.09, 1.49, 2.76; S2–H10 3.04, 1.62, 1.36; N5–N12 2.45, 1.68, 1.51


[N-]=[N+]=NCCCO → N#N.N=CCCO (loss of nitrogen)

Start (Å)
C 0.985 -0.105 -0.622
N 1.046 0.486 -1.974
N 0.096 0.171 -2.694
N -0.731 -0.054 -3.439
C -0.203 0.393 0.182
C -0.207 -0.178 1.589
O -1.284 0.311 2.367
H 1.919 0.184 -0.147
H 0.973 -1.196 -0.700
H -0.180 1.482 0.235
H -1.131 0.110 -0.324
H 0.696 0.125 2.117
H -0.215 -1.272 1.555
H -2.103 0.001 1.978

Saddle point (Å), 42 kcal/mol above the start
C 0.941 -0.133 -0.623
N 1.199 0.472 -1.845
N -0.305 0.041 -2.975
N -0.878 0.077 -3.913
C -0.198 0.383 0.248
C -0.141 -0.166 1.662
O -1.206 0.297 2.474
H 1.921 0.258 -0.244
H 1.026 -1.229 -0.583
H -0.183 1.472 0.264
H -1.138 0.074 -0.224
H 0.770 0.170 2.158
H -0.117 -1.260 1.641
H -2.031 0.000 2.084

Product (Å), -52 kcal/mol from the start
C 1.363 -0.029 -0.071
N 2.213 0.825 -0.478
N -2.768 -0.297 -5.143
N -3.243 -0.175 -6.126
C 0.108 0.391 0.624
C 0.073 -0.123 2.058
O -1.132 0.210 2.723
H 3.005 0.358 -0.915
H 1.511 -1.107 -0.191
H 0.033 1.476 0.609
H -0.749 -0.024 0.083
H 0.868 0.342 2.635
H 0.239 -1.205 2.074
H -1.861 -0.186 2.243

Bond lengths, start to saddle to product (Å; atoms in order): C1–H8 1.09, 1.12, 1.89; N2–N3 1.23, 1.93, 6.92; N2–H8 2.05, 1.77, 1.02


[N-]=[N+]=NCS.[N-]=[N+]=[N-] → [N-]=[N+]=N.[N-]=[N+]=NC[S-] (hydrogen transfer between molecules)

Start (Å)
C -1.154 -0.319 -0.337
N -1.770 0.770 0.457
N -1.068 1.199 1.375
N -0.529 1.659 2.262
S -0.524 -1.706 0.626
H -0.341 0.071 -0.947
H -1.951 -0.672 -0.982
H 0.761 -1.186 0.637
N 2.112 -0.088 0.191
N 2.074 -0.007 -0.998
N 2.014 0.074 -2.170

Saddle point (Å), 2 kcal/mol above the start
C -1.271 -0.366 -0.570
N -1.928 0.476 0.464
N -1.217 0.769 1.424
N -0.665 1.086 2.364
S -0.341 -1.779 0.045
H -0.588 0.250 -1.158
H -2.092 -0.694 -1.200
H 0.960 -1.145 -0.347
N 2.573 1.563 0.381
N 2.319 0.607 -0.232
N 2.072 -0.373 -0.880

Product (Å), -2 kcal/mol from the start
C -1.330 -0.409 -0.528
N -1.999 0.498 0.473
N -1.363 0.715 1.496
N -0.863 0.972 2.487
S -0.364 -1.761 0.145
H -0.710 0.233 -1.160
H -2.164 -0.768 -1.125
H 1.303 -0.898 -0.556
N 2.777 1.521 0.323
N 2.419 0.616 -0.274
N 2.114 -0.324 -0.990

Bond lengths, start to saddle to product (Å; atoms in order): S5–H8 1.39, 1.50, 2.00; H8–N11 3.32, 1.46, 1.08